[R]C(=O)C=CCO (ring closure (ring of 4)): computed barriers for 5 substituents R (gas phase, electronic energies; closed-shell steps only; lowest routes found; machine-learned potential, ±2 kJ/mol)

R = mercapto: O=C(S)/C=C/CO → OCC1C=C(S)O1

R,barrier relative to R = H / kJ/mol,reaction energy / kJ/mol
acetyl,-8,99
H,0,96
mercapto,16,134
methylthio,17,138
trifluoromethoxy,30,154
(R = H: 214 kJ/mol)